[R]C(C=C)OC(C)=O (loss of ketene): calculated barriers for 11 substituents R (gas phase, no zero-point energy; products apart; closed-shell steps only; lowest routes found; machine-learned potential)

R = ethynyl: C#CC(C=C)OC(C)=O → C#CC(O)C=C.C=C=O

| R | barrier (kcal/mol) | reaction energy (kcal/mol) |
|---|---|---|
| trifluoromethyl | 74.6 ± 0.8 | +38.1 ± 0.8 |
| dimethylphosphino | 74.9 ± 0.7 | +39.8 ± 0.7 |
| ethynyl | 75.3 ± 0.4 | +38.6 ± 0.4 |
| vinyl | 75.9 ± 0.4 | +39.5 ± 0.4 |
| carboxy | 76.1 ± 0.4 | +37.1 ± 0.4 |
| allyl | 76.2 ± 0.4 | +39.2 ± 0.4 |
| ethyl | 76.6 ± 0.4 | +39.9 ± 0.4 |
| acetyl | 76.8 ± 0.4 | +37.3 ± 0.4 |
| methoxymethyl | 76.8 ± 0.4 | +37.9 ± 0.4 |
| isopropyl | 77.0 ± 0.4 | +39.5 ± 0.4 |
| 4-(trifluoromethyl)phenyl | 78.8 ± 1.2 | +39.7 ± 1.2 |